Calculated reactions, lowest barriers found (gas phase, no zero-point energy; reactants and products apart; closed-shell steps only; from a machine-learned potential)

reactant: COC[C+]1CCCC1
product: C/[O+]=C/C1CCCC1
reaction energy: -16.6 ± 0.3 kcal/mol
barrier: 4.6 ± 0.3 kcal/mol

reactant: COC[C+]1CCCC1
product: C[OH+]CC1=CCCC1
reaction energy: -5.0 ± 0.3 kcal/mol
barrier: 19.0 ± 0.3 kcal/mol

reactant: C=C(C)[C@H]1PC(=O)O[C@@H]1C
product: C[C@H]1OC(=O)P2[C@@H]1C2(C)C
reaction energy: -6.6 ± 0.7 kcal/mol
barrier: 57.3 ± 0.7 kcal/mol

reactant: C=C(C)[C@H]1PC(=O)O[C@@H]1C
product: C=C(C)[C@@H](P=C=O)[C@@H](C)O
reaction energy: 19.2 ± 0.7 kcal/mol
barrier: 61.9 ± 0.7 kcal/mol

reactant: C=C(C)[C@H]1PC(=O)O[C@@H]1C
product: C=C(C)C(PC=O)C(C)=O
reaction energy: 17.3 ± 0.7 kcal/mol
barrier: 72.2 ± 0.7 kcal/mol

reactant: C=C(C)[C@H]1PC(=O)O[C@@H]1C
product: C=C(C)/C=P\C(=O)OCC
reaction energy: 18.0 ± 0.7 kcal/mol
barrier: 85.6 ± 2.1 kcal/mol

reactant: CC[C@H]1N[C@@]2(C)C=N[C@@H]1C2
product: CC1=CN=CC1.CCC=N
reaction energy: 21.0 ± 0.7 kcal/mol
barrier: 44.9 ± 0.7 kcal/mol

reactant: CC[C@H]1N[C@@]2(C)C=N[C@@H]1C2
product: C=N[C@@H]1CC(=C)N[C@@H]1CC
reaction energy: 11.2 ± 0.7 kcal/mol
barrier: 82.5 ± 0.7 kcal/mol

reactant: CC[C@H]1N[C@@]2(C)C=N[C@@H]1C2
product: CC[C@@H]1[C@H]2C[C@]3(C)[C@H](N2)N13
reaction energy: 6.5 ± 0.7 kcal/mol
barrier: 87.4 ± 0.8 kcal/mol

reactant: CC[C@H]1N[C@@]2(C)C=N[C@@H]1C2
product: CC[C@H]1N=C(C)C=N[C@@H]1C
reaction energy: -1.5 ± 0.7 kcal/mol
barrier: 103.5 ± 0.7 kcal/mol

reactant: CC[C@H]1N[C@@]2(C)C=N[C@@H]1C2
product: CC[C@@H]1C=C[C@](C)(C=N)N1
reaction energy: 6.3 ± 0.7 kcal/mol
barrier: 105.5 ± 0.7 kcal/mol

reactant: C=C=NC(C=N)C(N)N
product: N#CCN/C=C\C(N)N
reaction energy: -19.5 ± 0.6 kcal/mol
barrier: 31.7 ± 0.6 kcal/mol

reactant: C=C=NC(C=N)C(N)N
product: CC#N.N=CC=C(N)N
reaction energy: -21.6 ± 0.6 kcal/mol
barrier: 39.3 ± 0.6 kcal/mol

reactant: C=C=NC(C=N)C(N)N
product: C=C=NC(C=N)C=N.N
reaction energy: 17.6 ± 0.6 kcal/mol
barrier: 59.7 ± 0.6 kcal/mol

reactant: C=C=NC(C=N)C(N)N
product: C=C=N[C@@H]1[C@@H](N)N[C@H]1N
reaction energy: 5.6 ± 0.6 kcal/mol
barrier: 62.5 ± 0.6 kcal/mol

reactant: C=C=NC(C=N)C(N)N
product: C=C1NC=C(C(N)N)N1
reaction energy: -23.4 ± 0.7 kcal/mol
barrier: 79.0 ± 0.6 kcal/mol

reactant: C/C=C(/C)N(C)C=C=O
product: CC1=[N+](C)C=C([O-])C1C
reaction energy: -18.8 ± 0.6 kcal/mol
barrier: 12.9 ± 0.6 kcal/mol

reactant: C/C=C(/C)N(C)C=C=O
product: C#COC(C)/C(C)=N/C
reaction energy: 20.0 ± 0.6 kcal/mol
barrier: 48.1 ± 0.6 kcal/mol

reactant: O=C=C1C[C@H]2C[C@H]2O[C@H]1Cl
product: CC1=COC(Cl)C(=C=O)C1
reaction energy: -17.2 ± 0.7 kcal/mol
barrier: 68.5 ± 2.1 kcal/mol

reactant: O=C=C1C[C@H]2C[C@H]2O[C@H]1Cl
product: C=C1COC(Cl)C(=C=O)C1
reaction energy: -9.9 ± 0.7 kcal/mol
barrier: 69.1 ± 0.7 kcal/mol

reactant: O=C=C1C[C@H]2C[C@H]2O[C@H]1Cl
product: O=C1C[C@H]2O[C@@H](Cl)[C@@]13C[C@@H]23
reaction energy: 28.1 ± 0.7 kcal/mol
barrier: 71.0 ± 2.1 kcal/mol

reactant: O=C=C1C[C@H]2C[C@H]2O[C@H]1Cl
product: C=C1CCC(=C=O)C(Cl)O1
reaction energy: -13.1 ± 0.7 kcal/mol
barrier: 72.9 ± 0.7 kcal/mol

reactant: O=C=C1C[C@H]2C[C@H]2O[C@H]1Cl
product: O=C=C(CC1C=C1)C(O)Cl
reaction energy: 31.0 ± 0.7 kcal/mol
barrier: 81.0 ± 0.7 kcal/mol

reactant: O=C=C1C[C@H]2C[C@H]2O[C@H]1Cl
product: O=C=C(CC1CC1)C(=O)Cl
reaction energy: -20.5 ± 0.7 kcal/mol
barrier: 95.4 ± 2.1 kcal/mol

reactant: CO/C(C#CC=O)=C\N
product: COC1=C=C=COC1N
reaction energy: 47.6 ± 0.6 kcal/mol
barrier: 54.0 ± 0.7 kcal/mol

reactant: CO/C(C#CC=O)=C\N
product: COC([C]N)C#CC=O
reaction energy: 38.9 ± 0.6 kcal/mol
barrier: 64.6 ± 0.6 kcal/mol

reactant: CO/C(C#CC=O)=C\N
product: COC(=C=CC=O)C=N
reaction energy: -0.7 ± 0.6 kcal/mol
barrier: 75.6 ± 0.6 kcal/mol

reactant: CP(O)C(P)S.O=C(S)Br
product: Br.CP(OC(=O)S)C(P)S
reaction energy: -5.4 ± 0.7 kcal/mol
barrier: 29.1 ± 0.8 kcal/mol

reactant: CP(O)C(P)S.O=C(S)Br
product: CP(O[C@](O)(S)Br)[C@@H](P)S
reaction energy: 3.2 ± 0.7 kcal/mol
barrier: 48.6 ± 0.7 kcal/mol

reactant: CCCC(C)(CC)/C(F)=C/S
product: CCCC(C)(C=C=S)CC.F
reaction energy: 13.6 ± 0.8 kcal/mol
barrier: 60.0 ± 0.8 kcal/mol

reactant: CCCC(C)(CC)/C(F)=C/S
product: C=C.CCC/C(C)=C(\F)CS
reaction energy: 25.8 ± 0.8 kcal/mol
barrier: 63.3 ± 0.8 kcal/mol

reactant: C=C=C(O)F.O=c1[nH]o[nH]on1Cl
product: C=C(C(=O)F)C1(O)NONON1Cl
reaction energy: -53.0 ± 0.9 kcal/mol
barrier: 6.7 ± 0.9 kcal/mol

reactant: C=C=C(O)F.O=c1[nH]o[nH]on1Cl
product: C#C[C@](O)(F)[C@]1(O)NONON1Cl
reaction energy: -12.9 ± 0.9 kcal/mol
barrier: 35.3 ± 0.9 kcal/mol

reactant: CCN(C)C(O)(S)CC
product: CCC(=O)N(C)CC.S
reaction energy: -7.5 ± 0.6 kcal/mol
barrier: 21.4 ± 0.7 kcal/mol

reactant: CCN(C)C(O)(S)CC
product: CCC(=S)N(C)CC.O
reaction energy: -4.1 ± 0.6 kcal/mol
barrier: 36.1 ± 0.6 kcal/mol

reactant: CCN(C)C(O)(S)CC
product: CCC(=O)S.CCNC
reaction energy: 3.7 ± 0.6 kcal/mol
barrier: 36.5 ± 0.6 kcal/mol

reactant: CCN(C)C(O)(S)CC
product: CC.CCN(C)C(O)=S
reaction energy: -7.8 ± 0.6 kcal/mol
barrier: 73.5 ± 0.6 kcal/mol

reactant: CCN(C)C(O)(S)CC
product: C/C=C(/O)S.CCNC
reaction energy: 21.9 ± 0.6 kcal/mol
barrier: 74.0 ± 0.6 kcal/mol

reactant: CC(CF)CCC=O
product: C=C(C)CF.C=CO
reaction energy: 31.3 ± 0.6 kcal/mol
barrier: 60.8 ± 0.6 kcal/mol

reactant: CC(CF)CCC=O
product: C=C(C)CCC=O.F
reaction energy: 10.9 ± 0.6 kcal/mol
barrier: 64.2 ± 0.6 kcal/mol

reactant: CC(CF)CCC=O
product: CC(CF)C/C=C/O
reaction energy: 7.7 ± 0.6 kcal/mol
barrier: 70.4 ± 0.6 kcal/mol

reactant: CC(CF)CCC=O
product: CCC(CF)CC=O
reaction energy: -0.3 ± 0.6 kcal/mol
barrier: 98.7 ± 0.6 kcal/mol

reactant: CC(CF)CCC=O
product: C=CC=O.CCCF
reaction energy: 22.2 ± 0.6 kcal/mol
barrier: 102.9 ± 0.6 kcal/mol